Calculated reactions, lowest barriers found (gas phase, no zero-point energy; products apart; from a machine-learned potential, ±3 kJ/mol)

Start: C[C@H]1CC=C(N)[C@@]1(N)C=O
  CC(CC=C=N)/C(N)=C/O   Ea = 215 kJ/mol   energy change 140 kJ/mol
  C[C@H]1CCC(=N)[C@@]1(N)C=O   Ea = 310 kJ/mol   energy change 5 kJ/mol  ([1,3] hydrogen shift)
  CC/C=C\C(N)=C(\N)C=O   Ea = 389 kJ/mol   energy change 38 kJ/mol
  CCC/C=C(/N)C(=N)C=O   Ea = 425 kJ/mol   energy change 73 kJ/mol


Start: C=C(O)C(=O)C(C)N(C)N
  C[C@H](N(C)N)[C@]1(O)CC1=O   Ea = 180 kJ/mol   energy change 140 kJ/mol
  C=C(O)[C@]1(O)NN(C)[C@H]1C   Ea = 221 kJ/mol   energy change 64 kJ/mol
  C=C(O)/C(O)=C/C.C=NN   Ea = 224 kJ/mol   energy change 91 kJ/mol
  C=C(O)C(=O)/C(C)=N/C.N   Ea = 241 kJ/mol   energy change -51 kJ/mol  (loss of ammonia)
  C=NC(C)C(=O)C(=C)O.N   Ea = 313 kJ/mol   energy change -37 kJ/mol  (loss of ammonia)
  C=C=O.CC(C=O)N(C)N   Ea = 324 kJ/mol   energy change 98 kJ/mol  (loss of ketene)


Start: COCO[C@H]1N=C[C@H]1C
  C/C=C\N=C\OCOC   Ea = 127 kJ/mol   energy change -71 kJ/mol  (ring opening)
  COC/N=C/C(C)C=O   Ea = 260 kJ/mol   energy change -80 kJ/mol